Calculated reactions (gas phase, electronic energies; relative to separate molecules; from a machine-learned potential, ±0.6 kcal/mol)

reaction, barrier (kcal/mol)
CC/C=C1/CNCO1>>C=NC/C(O)=C/CC  50.0
CC/C=C1/CNCO1>>C=NCC(=O)CCC  50.2
CC/C=C1/CNCO1>>CCC1=CCNCO1  116.5
C1C2=C1SONO2.N=C=CC(N)=S>>N=C1C=C(N)S[C@@]23C[C@@]12ONOS3  8.5
C1C2=C1SONO2.N=C=CC(N)=S>>NC(=S)/C=C(\N)C12C=C1ONOS2  13.0
COC1(Cl)NCC1(C)C>>COC1=NCC1(C)C.Cl  10.4
COC1(Cl)NCC1(C)C>>CC1(C)CN=C1Cl.CO  62.5
COC1(Cl)NCC1(C)C>>COC(=N)C(C)(C)CCl  65.0
COC1(Cl)NCC1(C)C>>CNCC(C)(C)C(=O)Cl  68.3